Computed reactions, easiest found (gas phase, electronic energies; relative to separate molecules; closed-shell steps only; machine-learned potential, ±3 kJ/mol)

Reactant: FB(F)F.O=C=NCCl
Product: O=C(F)N(CCl)B(F)F
Barrier: 62 kJ/mol
Reaction energy: -10 kJ/mol

Reactant: FB(F)F.O=C=NCCl
Product: C=[N+](C(=O)Cl)[B-](F)(F)F
Barrier: 161 kJ/mol
Reaction energy: 2 kJ/mol

Reactant: FB(F)F.O=C=NCCl
Product: O=C/[N+](=C/Cl)[B-](F)(F)F
Barrier: 291 kJ/mol
Reaction energy: 12 kJ/mol

Reactant: FB(F)F.O=C=NCCl
Product: OC1=[N+]([B-](F)(F)F)C1Cl
Barrier: 410 kJ/mol
Reaction energy: 126 kJ/mol

Reactant: CSCN=C=O.FB(F)F
Product: CSC/N=C(\F)OB(F)F
Barrier: 121 kJ/mol
Reaction energy: 57 kJ/mol

Reactant: CSCN=C=O.FB(F)F
Product: C=N/C(O[B-](F)(F)F)=[S+]\C
Barrier: 167 kJ/mol
Reaction energy: 2 kJ/mol

Reactant: CSCN=C=O.FB(F)F
Product: C[N+]1=C(O[B-](F)(F)F)SC1
Barrier: 340 kJ/mol
Reaction energy: -49 kJ/mol

Reactant: CC(=O)CN=C=O.FB(F)F
Product: O=C1CC(O)=[N+]([B-](F)(F)F)C1
Barrier: 309 kJ/mol
Reaction energy: -96 kJ/mol